Calculated reactions, lowest barriers found (gas phase, electronic energies; products apart; ±2 kJ/mol)

Reactant: CCC(C)B1CCO1
Product: C=C.CCC(C)B=O
Barrier: 151 kJ/mol
Reaction energy: +2 kJ/mol

Reactant: CCC(C)B1CCO1
Product: B1CCO1.C/C=C/C
Barrier: 212 kJ/mol
Reaction energy: +128 kJ/mol

Reactant: CCC(C)B1CCO1
Product: CCC(C)BCC=O
Barrier: 268 kJ/mol
Reaction energy: +121 kJ/mol

Reactant: CCC(C)B1CCO1
Product: CCOB1[C@H](C)[C@@H]1C
Barrier: 294 kJ/mol
Reaction energy: +95 kJ/mol

Reactant: CCC(C)B1CCO1
Product: CCC(C)[B-]1=CC[OH+]1
Barrier: 356 kJ/mol
Reaction energy: +230 kJ/mol